Partners for O=C=CCC1CCC1: lowest computed barriers found (gas phase, electronic energies; relative to separate molecules; closed-shell steps only; ±3 kJ/mol)

hydrazoic acid: C(/CC1CCC1)=C1\NN=NO1, barrier 86 kJ/mol, ΔE 5 kJ/mol
hydrogen cyanide: N=CC(=O)/C=C/C1CCC1, barrier 161 kJ/mol, ΔE -59 kJ/mol
hydrazine: NN/C(O)=C\CC1CCC1, barrier 97 kJ/mol, ΔE -77 kJ/mol
trimethylphosphine: CP(C)CC(=O)CCC1CCC1, barrier 258 kJ/mol, ΔE -119 kJ/mol
dimethylborane: CB(C)O/C=C\CC1CCC1, barrier 35 kJ/mol, ΔE -237 kJ/mol